Computed reactions and their energies (gas phase, no zero-point energy; reactants and products apart; from a machine-learned potential, ±3 kJ/mol)

product, reaction energy (kJ/mol)

**CCNC#CC1(O)CCO1**
CCNC#CC(=O)CCO	-88
CCNC1=C=C(O)CCO1	-81  ([1,3] shift of a group)
C=C.N=C=CC1(O)CCO1	26  (loss of ethylene)
C=C(O)C#CNCC.C=O	54  (retro-[2+2] cycloaddition)
C#CNCC.O=C1CCO1	-8
CCN=C=C=C1CCO1.O	45  (loss of water)

**C/C=C\NN.N/C=C/C#CO**
C[C@H]1C(O)=C=C[C@@H](N)[C@H]1NN	-92  ([4+2] cycloaddition)